Computed reactions and their energies (electronic energies, gas phase; relative to separate molecules; products apart, ions in contact; closed-shell steps only; from a machine-learned potential)

{
  "reactant": "CCC(N)(CS)C(C)C",
  "reactions_kcal_mol": [
    {
      "product": "CCC1(C(C)C)CS1.N",
      "reaction_energy": 9.6,
      "error": 0.6,
      "type": "loss of ammonia"
    },
    {
      "product": "CC/C(=C/S)C(C)C.N",
      "reaction_energy": 13.2,
      "error": 0.6,
      "type": "loss of ammonia"
    },
    {
      "product": "C=S.CCC(N)C(C)C",
      "reaction_energy": 28.0,
      "error": 0.6
    },
    {
      "product": "CC(C)C(C)(CN)CS",
      "reaction_energy": 1.8,
      "error": 0.6
    },
    {
      "product": "CCC.CCC(=N)CS",
      "reaction_energy": 14.5,
      "error": 0.6
    }
  ]
}

{
  "reactant": "CN[C@H]1C[C@@H](O)CON1",
  "reactions_kcal_mol": [
    {
      "product": "CN[C@@]1(N)C[C@@H](O)CO1",
      "reaction_energy": -36.4,
      "error": 0.6
    },
    {
      "product": "CNC1C=CCON1.O",
      "reaction_energy": 16.4,
      "error": 0.6,
      "type": "loss of water"
    },
    {
      "product": "C/N=C\\NOCC(C)O",
      "reaction_energy": 14.3,
      "error": 0.6
    }
  ]
}

{
  "reactant": "NC/N=C(\\O)S.NOC1C=CC1",
  "reactions_kcal_mol": [
    {
      "product": "NCN(C(=O)S)[C@@H]1C[C@@H](ON)C1",
      "reaction_energy": -35.9,
      "error": 0.8,
      "type": "addition"
    },
    {
      "product": "N/C=N\\[C@](O)(S)[C@@H]1CC[C@H]1ON",
      "reaction_energy": -32.3,
      "error": 0.8,
      "type": "addition"
    },
    {
      "product": "NCN[C@](O)(S)[C@@H]1C=C[C@@H]1ON",
      "reaction_energy": -11.6,
      "error": 0.8,
      "type": "addition"
    }
  ]
}

{
  "reactant": "C[C@]12CC[C@H]1C=COO2",
  "reactions_kcal_mol": [
    {
      "product": "CC(=O)CC/C=C\\C=O",
      "reaction_energy": -67.6,
      "error": 0.4
    },
    {
      "product": "CC(=O)CC/C=C/C=O",
      "reaction_energy": -69.8,
      "error": 0.4
    }
  ]
}

{
  "reactant": "C[C@]1(F)C=CO[C@@H](N)C1",
  "reactions_kcal_mol": [
    {
      "product": "CC(F)(CC=N)CC=O",
      "reaction_energy": 8.6,
      "error": 0.7
    },
    {
      "product": "C/C(F)=C\\C=O.C=CN",
      "reaction_energy": 32.7,
      "error": 0.6,
      "type": "retro-[4+2] cycloaddition"
    },
    {
      "product": "C/C(F)=C/C=O.C=CN",
      "reaction_energy": 32.3,
      "error": 0.6,
      "type": "retro-[4+2] cycloaddition"
    },
    {
      "product": "CC(F)(/C=C\\O)CC=N",
      "reaction_energy": 16.3,
      "error": 0.6
    },
    {
      "product": "C=C1C=COC(N)C1.F",
      "reaction_energy": 13.5,
      "error": 0.6,
      "type": "loss of hydrogen fluoride"
    },
    {
      "product": "CC1=C=COC(N)C1.F",
      "reaction_energy": 58.3,
      "error": 0.7,
      "type": "loss of hydrogen fluoride"
    },
    {
      "product": "CC(F)(/C=C/N)CC=O",
      "reaction_energy": 9.7,
      "error": 0.6
    }
  ]
}

{
  "reactant": "CCN(/C=N/N[SiH3])CC=O",
  "reactions_kcal_mol": [
    {
      "product": "CCN(/[C-]=N/[NH2+][SiH3])CC=O",
      "reaction_energy": 46.8,
      "error": 0.7,
      "type": "[1,3] hydrogen shift"
    },
    {
      "product": "CCN(/C=N/[SiH2]N)CC=O",
      "reaction_energy": -55.3,
      "error": 0.7
    }
  ]
}

{
  "reactant": "CC1O[B-]1(O)O",
  "reactions_kcal_mol": [
    {
      "product": "CC(O)B([O-])O",
      "reaction_energy": -12.3,
      "error": 0.4
    },
    {
      "product": "CCOB([O-])O",
      "reaction_energy": -31.2,
      "error": 0.4
    },
    {
      "product": "C.O=CB([O-])O",
      "reaction_energy": -0.1,
      "error": 0.4,
      "type": "loss of methane"
    },
    {
      "product": "C=C[B-](O)(O)O",
      "reaction_energy": -13.6,
      "error": 0.4
    },
    {
      "product": "C[CH-][OH+][B-](=O)O",
      "reaction_energy": 32.0,
      "error": 0.5
    },
    {
      "product": "CC(O)=[B-](O)O",
      "reaction_energy": 26.5,
      "error": 0.4
    }
  ]
}

{
  "reactant": "C#CC(O)NCC",
  "reactions_kcal_mol": [
    {
      "product": "C#CC=O.CCN",
      "reaction_energy": 14.8,
      "error": 0.5
    },
    {
      "product": "C#C.CCNC=O",
      "reaction_energy": -2.5,
      "error": 0.5,
      "type": "loss of acetylene"
    },
    {
      "product": "C#C/C=N/CC.O",
      "reaction_energy": 10.0,
      "error": 0.5,
      "type": "loss of water"
    },
    {
      "product": "C#C.CC/N=C\\O",
      "reaction_energy": 12.7,
      "error": 0.5,
      "type": "loss of acetylene"
    },
    {
      "product": "C=C1OC1NCC",
      "reaction_energy": -1.4,
      "error": 0.5
    }
  ]
}